[1,5] shift of a group, calculated (gas phase, electronic energies; closed-shell steps only)

(barrier; kcal/mol)
N=C=C(C=O)N=C1NN1 → N=C1N=C(C=O)C(=N)N1: 21.8 ± 0.6
NC(=O)C1(O)C[N+](=O)O1 → [NH2+]=C1OCC1(O)ON=O: 25.2 ± 0.7
C=C/C=C(/C)C(S)[SiH2]C → C[SiH2]C/C=C\C(C)=C/S: 36.7 ± 0.6
C=C1SC1(O)N(C=O)OC → C=C1OC=[N+](OC)C1(O)[S-]: 38.6 ± 0.7
CC(=O)/C(C)=N\N1CC(C)C1 → CC1=C(\C)OCC(C)C\N=N\1: 53.2 ± 0.8
O=CC=C=CCCCO → C#C/C=C\OCCCO: 81.9 ± 2.0